Calculated reactions, lowest barriers found (gas phase, electronic energies; relative to separate molecules; products apart, ions in contact; closed-shell steps only; machine-learned potential)

Start: FC1=CCCO1.N=CCOCO
1. N[C@@H](COCO)[C@]1(F)C=CCO1; Ea = 172 ± 4 kJ/mol, reaction energy -133 ± 4 kJ/mol  (addition)

* * *

Start: CC(=S)CCF.ClC1=CCCO1
1. C=C(CCF)SC1(Cl)CCCO1; Ea = 121 ± 4 kJ/mol, reaction energy -92 ± 4 kJ/mol  (addition)
2. C[C@@](S)(CCF)[C@@]1(Cl)C=CCO1; Ea = 122 ± 4 kJ/mol, reaction energy -97 ± 4 kJ/mol  (addition)
3. C/C(=C/CF)S[C@@H]1CCO[C@H]1Cl; Ea = 128 ± 4 kJ/mol, reaction energy -97 ± 4 kJ/mol  (addition)
4. C[C@@](S)(CCF)[C@@H]1CC=C(Cl)O1; Ea = 236 ± 4 kJ/mol, reaction energy -93 ± 4 kJ/mol  (addition)

* * *

Start: FC1COCCO1
1. C1=COCCO1.F; Ea = 244 ± 2 kJ/mol, reaction energy 65 ± 2 kJ/mol  (loss of hydrogen fluoride)
2. O=CCOCCF; Ea = 345 ± 2 kJ/mol, reaction energy 50 ± 2 kJ/mol
3. FCC1OCCO1; Ea = 348 ± 2 kJ/mol, reaction energy 21 ± 2 kJ/mol
4. C=COC(F)CO; Ea = 352 ± 2 kJ/mol, reaction energy 36 ± 2 kJ/mol
5. C=COCC(O)F; Ea = 363 ± 2 kJ/mol, reaction energy 30 ± 2 kJ/mol
6. OCCO/C=C/F; Ea = 374 ± 2 kJ/mol, reaction energy 86 ± 2 kJ/mol
7. OCCO/C=C\F; Ea = 376 ± 2 kJ/mol, reaction energy 86 ± 2 kJ/mol
8. CCOCC(=O)F; Ea = 377 ± 9 kJ/mol, reaction energy -46 ± 2 kJ/mol
9. CCOC(F)C=O; Ea = 380 ± 9 kJ/mol, reaction energy 11 ± 2 kJ/mol

* * *

Start: CCCC(=S)C(C)(O)Br
1. Br.CCCC(=S)C(C)=O; Ea = 129 ± 3 kJ/mol, reaction energy 54 ± 3 kJ/mol  (loss of hydrogen bromide)
2. CCC/C(SBr)=C(/C)O; Ea = 155 ± 9 kJ/mol, reaction energy 6 ± 3 kJ/mol  ([1,3] shift of a group)
3. CCC[C@@]1(S)O[C@@]1(C)Br; Ea = 258 ± 3 kJ/mol, reaction energy 78 ± 3 kJ/mol
4. C=C(Br)C(=S)CCC.O; Ea = 338 ± 3 kJ/mol, reaction energy 91 ± 3 kJ/mol  (loss of water)
5. CC(=O)Br.CCCC=S; Ea = 398 ± 3 kJ/mol, reaction energy 58 ± 3 kJ/mol

* * *

Start: C[C@@H]1COC[C@H]1F
1. CC1=CCOC1.F; Ea = 257 ± 2 kJ/mol, reaction energy 50 ± 2 kJ/mol  (loss of hydrogen fluoride)
2. CC1C=COC1.F; Ea = 263 ± 2 kJ/mol, reaction energy 45 ± 2 kJ/mol  (loss of hydrogen fluoride)
3. C=C(C)C(F)CO; Ea = 360 ± 2 kJ/mol, reaction energy 30 ± 2 kJ/mol
4. C=C(F)C(C)CO; Ea = 399 ± 2 kJ/mol, reaction energy 28 ± 2 kJ/mol
5. C=CC(F)COC; Ea = 469 ± 2 kJ/mol, reaction energy 90 ± 2 kJ/mol

* * *

Start: CC1(F)C=CC(ON)=N1
1. CC1=NC(ON)=CC1F; Ea = 176 ± 3 kJ/mol, reaction energy 58 ± 3 kJ/mol  ([1,5] shift of a group)
2. CC1C=C(ON)N=C1F; Ea = 197 ± 3 kJ/mol, reaction energy 35 ± 3 kJ/mol  ([1,5] shift of a group)
3. C=C1C=CC(ON)=N1.F; Ea = 250 ± 3 kJ/mol, reaction energy 40 ± 3 kJ/mol  (loss of hydrogen fluoride)
4. Cn1c(F)ccc1ON; Ea = 280 ± 3 kJ/mol, reaction energy 40 ± 3 kJ/mol  ([1,5] shift of a group)
5. NOC1=C[C@@H]2C[C@]2(F)N1; Ea = 302 ± 3 kJ/mol, reaction energy 114 ± 3 kJ/mol
6. NOC1=CCC2(F)CN12; Ea = 309 ± 3 kJ/mol, reaction energy 123 ± 3 kJ/mol

* * *

Start: COC1CCCP1C
1. CO/C=C/CCPC; Ea = 296 ± 2 kJ/mol, reaction energy 81 ± 2 kJ/mol

* * *

Start: C=C1ONC1O.C=NCONC
1. C=C1ONC1[O-].C=[NH+]CONC; Ea = 132 ± 4 kJ/mol, reaction energy 107 ± 4 kJ/mol  (hydrogen transfer between molecules)
2. CNO/C=N/CC[C@@H]1ON[C@H]1O; Ea = 144 ± 4 kJ/mol, reaction energy -144 ± 4 kJ/mol  (addition)
3. CNO/C=N/C[C@@]1(C)ON[C@@H]1O; Ea = 147 ± 4 kJ/mol, reaction energy -167 ± 4 kJ/mol  (addition)
4. CNOCNCCC1=C(O)NO1; Ea = 159 ± 4 kJ/mol, reaction energy -70 ± 4 kJ/mol  (addition)